Ring opening, calculated barrier (electronic energies, gas phase; closed-shell steps only; machine-learned potential)

barrier in kcal/mol
[O-]C(O)(OO)C1=CCC1 | C=CC(=C)C([O-])(O)OO | 36.2 ± 0.4
CC1=C(C)N(C)C1 | C=C(C)/C(C)=N/C | 31.2 ± 0.5
C=NCC1N=C1C | C=NC/C=N\[C]C | 54.1 ± 0.5
NC1(OC(=O)O)C=C(F)O1 | N/C(=C/C(=O)F)OC(=O)O | 2.5 ± 0.7
CCCN1N=CO1 | CCC/N=N\C=O | 22.6 ± 2.1
CC1(Cl)CN=N1 | C=N/N=C(\C)Cl | 35.4 ± 0.4
OC1=CNC1=C=S | N=CC(O)=C=C=S | 25.7 ± 2.1
CC1=C=CNCS1 | CC#C/C=[NH+]\C[S-] | 26.1 ± 0.5
C#CC1=C2CBSC1NO2 | C#Cc1c[nH+]oc1CB[S-] | 8.7 ± 0.7
CC1C=CNC(=O)C1 | C=C([O-])/[NH+]=C\C=C/C | 76.5 ± 0.6
C[C@@H]1SC2=CS[C@@H]2S1 | CC1SC=C(C=S)S1 | 13.6 ± 0.6
CC1(Cl)CC(Cl)=C1O | C=C(Cl)/C(O)=C(\C)Cl | 36.0 ± 0.6
COC1=CC1(N)Cl | CO[C]/C=C(\N)Cl | 27.8 ± 0.5
C[C@@]12OC=C1[C@H](S)O2 | CC1=C(C=O)C(S)O1 | 4.5 ± 0.6
O=C(F)C1=CCCC=N1 | C=C/N=C(\C=C)C(=O)F | 49.4 ± 0.6